Calculated reactions (gas phase, no zero-point energy; closed-shell steps only; from a machine-learned potential, ±0.7 kcal/mol)

product, barrier (kcal/mol)

CC[C@H]1OC[SiH2][C@@H]1C
CC/C=C(\C)[SiH2]CO	74.2


CCC1=CCC1C(C)=S
C=C/C(=C\C(C)=S)CC	32.6  (ring opening)
CC[C@]12C=C[C@H]1[C@@]2(C)S	55.9
CC[C@]12C=C[C@H]1[C@H](C)S2	57.1
CCC1=CC/C1=C(\C)S	57.5  ([1,3] hydrogen shift)
C=C(S)C1CC=C1CC	59.6  ([1,3] hydrogen shift)
C=C1S[C@]2(CC)CC[C@H]12	61.2
C/C=C1/C=C[C@H]1[C@@H](C)S	63.4


BCSC(C)(C=O)OCC
[BH2-]=C[S+]1C(O)C1(C)OCC	25.1
BCSC(C)(O)C=O.C=C	67.9  (loss of ethylene)


C=C/C(C)=[O+]/[B-](F)(F)F
C=CC(C)(F)OB(F)F	28.5  ([1,3] shift of a group)
C=C=C(C)[OH+][B-](F)(F)F	78.2  ([1,3] hydrogen shift)